Lowest calculated barriers found (gas phase, electronic energies; products apart, ions in contact; closed-shell steps only; machine-learned potential)

C/C(O)=[O+]/CC(F)(F)F
* C/C(O)=[O+]/C(F)(F)CF, activation energy 56.7 ± 0.6 kcal/mol   reaction energy 8.6 ± 0.6 kcal/mol
* CC#[O+].OCC(F)(F)F, activation energy 61.3 ± 0.6 kcal/mol   reaction energy 16.6 ± 0.6 kcal/mol
* C/C(O)=[O+]/C=C(F)F.F, activation energy 78.4 ± 0.7 kcal/mol   reaction energy 24.8 ± 0.6 kcal/mol
* C=C([OH2+])OCC(F)(F)F, activation energy 86.3 ± 0.6 kcal/mol   reaction energy 46.3 ± 0.6 kcal/mol

CCC(CC)=C(F)F
* CCC1(C(F)F)CC1, activation energy 79.4 ± 2.1 kcal/mol   reaction energy 0.5 ± 0.6 kcal/mol
* C/C=C(\CC)C(F)F, activation energy 84.1 ± 0.6 kcal/mol   reaction energy -5.9 ± 0.6 kcal/mol
* CCC1=C(F)CC1.F, activation energy 106.0 ± 0.6 kcal/mol   reaction energy 19.0 ± 0.6 kcal/mol
* CCC1=C(F)C1C.F, activation energy 111.7 ± 0.6 kcal/mol   reaction energy 49.4 ± 0.6 kcal/mol

C=C(C)CC(CO)NCN
* C=NC(CO)CC(=C)C.N, activation energy 55.8 ± 0.7 kcal/mol   reaction energy 13.0 ± 0.7 kcal/mol
* C=C(C)CC(N)CO.C=N, activation energy 60.4 ± 0.7 kcal/mol   reaction energy 18.7 ± 0.7 kcal/mol
* C=C(C)CC(=C)NCN.O, activation energy 77.0 ± 0.7 kcal/mol   reaction energy 4.8 ± 0.7 kcal/mol
* C[C@]1(O)CC[C@@H](NCN)C1, activation energy 96.9 ± 2.2 kcal/mol   reaction energy -15.2 ± 0.7 kcal/mol
* C=C(C)CCNCN.C=O, activation energy 99.6 ± 0.7 kcal/mol   reaction energy 23.3 ± 0.7 kcal/mol

C[SiH2]C(C)(C)C(C=O)=C(C)C
* C[SiH2]C(C)(C)C1=COC1(C)C, activation energy 42.1 ± 0.8 kcal/mol   reaction energy 11.2 ± 0.8 kcal/mol